Addition, calculated (gas phase, electronic energies; relative to separate molecules; closed-shell steps only; from a machine-learned potential, ±3 kJ/mol)

(barrier, reaction energy; kJ/mol)
- CC(C)=CCF.SC#CCS → CC(C)(CCF)C(=C=S)CS: 72, -152
- CC(N)=C=CF.PC1=CCC1 → CC(=N)/C(=C/F)[C@@H]1CC[C@H]1P: 73, -192
- C=C=C(F)F.OCC1=CNC1 → OCC1(CC=C(F)F)C=NC1: 86, -220
- CC(C)=CCF.SC#CCS → CC(C)C(CF)C(=C=S)CS: 87, -160
- C=C(N)C=C=N.CC1=C[SiH2]1 → CC1=C[SiH]1C/C(N)=C\C=N: 89, -171
- C=CNC(=C)C.CC(C)C=N → C=C(C)/N=C/CC(N)C(C)C: 95, -86
- COC(C)=S.ClC1=C2CC12Br → CO[C@@H](C)S[C@]1(Cl)C2=C[C@@]21Br: 110, -1
- C=C1C(Cl)N1C.CC(=S)CF → C=C(CF)SC[C@@H]1[C@@H](Cl)N1C: 118, -117
- C=CC(S)NN.N=CN=C=C=O → C=CC(NN)SC(O)=C=NC=N: 120, -110
- N/C=C(/F)CO.N=C(N)CF → N=C(CF)N[C@@H](N)[C@@H](F)CO: 124, -112
- CC([SiH3])CS.CN1OCC1=O → C[C@@H](CS)[SiH2]O[C@@H]1CON1C: 135, -135
- C/C(S)=C(/C)Cl.CCc1c[nH]nn1 → CC[C@@H]1N=NN[C@H]1[C@@](C)(Cl)C(C)=S: 147, 3
- C=CONC=O.CP(O)CO → C=CONC(O)OP(C)CO: 151, -13
- CC(C)C(F)=S.NC(=S)CCS → CC(C)C(F)SSC(=N)CCS: 152, -39
- CCC(=O)SN.CCOC1C=C1 → CCO[C@@H]1C[C@@H]1NSC(=O)CC: 154, -162
- FC1N=CCO1.NC1=C(Cl)SN1 → N[C@@]1([C@@H]2COC(F)=N2)NS[C@H]1Cl: 168, -135
- ClCC1=CCC1.OCPS → OCPS[C@@H]1CC[C@H]1CCl: 171, -116
- C/C=C\C(=O)F.C=C1CC1C=O → CCC(CC1=C(C=O)C1)C(=O)F: 182, -44
- C1=CNN1.FC1=C(N2OO2)C=CO1 → F[C@@]1(N2C=CN2)OC=C[C@H]1N1OO1: 185, -92
- C1=CC2=C(C1)C2.O=C1[C@@H]2[C@H](F)[C@H]12 → O=C1[C@@H]2[C@H]1[C@@]2(F)[C@@]12CCC=C1C2: 214, -162
- C#CC=C=NC.COC(=O)S → CN=C=C/C=C/SC(=O)OC: 219, -162
- C1=CCC=CC1.NC1C/C1=N/O → N[C@@H]1C/C1=N/O[C@H]1CC=CCC1: 239, -73
- C=C(O)CC=N.NOC(O)S → N=CC[C@@H](O)CO[C@H](S)ON: 288, -40
- COc1onnc1N.OCCC(=S)Cl → CO[C@@]1([C@H](O)CC(=S)Cl)ONN=C1N: 293, -39
- C/C=C(/C)SN.O[C@H]1[C@@H]2[C@H](O)[C@H]12 → C[C@@H](SN)[C@H](C)[C@]1(O)[C@@H]2[C@H](O)[C@@H]21: 332, -112